Hydrogen transfer between molecules, calculated barrier and reaction energy (gas phase, no zero-point energy; relative to separate molecules; products in contact; closed-shell steps only)

barrier, reaction energy in kJ/mol
- C=CN(C)N=S.ON1CC12CO2 → C/C=[N+](/C)N=S.[O-]N1CC12CO2: 175 ± 4, 131 ± 9
- CONC(C)=O.[CH2-][S+](C)C → CO/N=C(/C)[O-].C[S+](C)C: 59 ± 3, -40 ± 3
- N=CCCCl.O=C=C1N=C[C]N1 → O=C=C1N=C=C[N-]1.[NH2+]=CCCCl: 140 ± 9, 106 ± 9
- C=C(S)N=N.CN/C=C(/N)S → CC(=[SH+])N=N.CN/C=C(/N)[S-]: 125 ± 9, -11 ± 9
- CC1=C(C)P1.CS/C(N)=C/O → CC1=C(C)[P-]1.CSC(=[NH2+])CO: 118 ± 9, 111 ± 9
- C=C(S)N=N.CN/C=C(/N)S → C=C(S)N=[NH2+].CN/C=C(/N)[S-]: 82 ± 9, -11 ± 9
- C1=NSNC1.COC#CPC → C1CN[S+]=N1.COC#C[P-]C: 110 ± 9, 99 ± 9